Calculated reactions, lowest barriers found (gas phase, electronic energies; products apart; closed-shell steps only)

reactant: C#CC(=O)C(C)(C)N
product: C=C(C)N.C=C=C=O
barrier: 2.41 ± 0.02 eV
reaction energy: +1.15 ± 0.02 eV

reactant: C#CC(=O)C(C)(C)N
product: C#C.CC(C)=N.[C-]#[O+]
barrier: 2.87 ± 0.03 eV
reaction energy: +0.96 ± 0.03 eV

reactant: C#CC(=O)C(C)(C)N
product: C#CC(=O)C([CH2-])(C)[NH3+]
barrier: 2.93 ± 0.02 eV
reaction energy: +2.58 ± 0.03 eV

reactant: C#CC(=O)C(C)(C)N
product: CC1(N)CCC1=C=O
barrier: 3.43 ± 0.02 eV
reaction energy: -0.23 ± 0.02 eV

reactant: C#CC(=O)C(C)(C)N
product: CC1(C)NC=CC1=O
barrier: 3.48 ± 0.09 eV
reaction energy: -1.73 ± 0.02 eV